Lowest calculated barriers found (gas phase, electronic energies; relative to separate molecules; ±0.6 kcal/mol)

C#[N+][O-].COCOC
1. COCOC/C=N\O; activation energy 51.8 kcal/mol; reaction energy -31.3 kcal/mol  (addition)
2. COC(/C=N\O)OC; activation energy 53.5 kcal/mol; reaction energy -31.9 kcal/mol  (addition)